Computed reactions, easiest found (electronic energies, gas phase; products apart)

Reactant: CCC1(Br)CC1
Product: C=C(CC)CBr
Barrier: 220 ± 9 kJ/mol
Reaction energy: -31 ± 2 kJ/mol

Reactant: CCC1(Br)CC1
Product: Br.CC=C1CC1
Barrier: 258 ± 2 kJ/mol
Reaction energy: 127 ± 2 kJ/mol

Reactant: CCC1(Br)CC1
Product: Br.CCC1=CC1
Barrier: 274 ± 2 kJ/mol
Reaction energy: 184 ± 2 kJ/mol

Reactant: CCC1(Br)CC1
Product: C=CC(Br)CC
Barrier: 290 ± 2 kJ/mol
Reaction energy: -28 ± 2 kJ/mol

Reactant: CCC1(Br)CC1
Product: C/C=C(\Br)CC
Barrier: 308 ± 9 kJ/mol
Reaction energy: -37 ± 2 kJ/mol

---

Reactant: N/N=C(S)/C=C/O
Product: NN1C(S)=CC1O
Barrier: 153 ± 2 kJ/mol
Reaction energy: 96 ± 2 kJ/mol

Reactant: N/N=C(S)/C=C/O
Product: [NH2+]=N/C([S-])=C/CO
Barrier: 178 ± 2 kJ/mol
Reaction energy: 88 ± 2 kJ/mol

Reactant: N/N=C(S)/C=C/O
Product: NN1C(=S)CC1O
Barrier: 210 ± 3 kJ/mol
Reaction energy: -11 ± 2 kJ/mol

Reactant: N/N=C(S)/C=C/O
Product: NN=C=CC=O.S
Barrier: 260 ± 2 kJ/mol
Reaction energy: 116 ± 2 kJ/mol

Reactant: N/N=C(S)/C=C/O
Product: NN/C(S)=C\C=O
Barrier: 291 ± 2 kJ/mol
Reaction energy: -20 ± 2 kJ/mol

Reactant: N/N=C(S)/C=C/O
Product: NN/C(S)=C/C=O
Barrier: 293 ± 2 kJ/mol
Reaction energy: -11 ± 2 kJ/mol